Loss of formic acid, calculated (gas phase, no zero-point energy; products apart; closed-shell steps only; ±0.7 kcal/mol)

barrier, reaction energy in kcal/mol
C=C(CC)N(O)C(O)O | CC/C(C)=N/O.O=CO | 31.9 | -13.6
CC[SiH](CC)C(C)OC=O | C=C[SiH](CC)CC.O=CO | 50.2 | 13.9
CC(N)CN(C)OC=O | C/N=C/C(C)N.O=CO | 39.7 | -23.8
CC[SiH](CC)C(C)OC=O | CC=[Si](CC)CC.O=CO | 72.5 | 33.2
CC[C@](C)(Cl)[C@@H](C)C(O)O | CCC(C)(Cl)CC.O=CO | 82.4 | -2.5
C[C@H]1C[C@H]1S/N=C\C(O)O | C=NS[C@@H]1C[C@@H]1C.O=CO | 79.2 | 1.6